Loss of fluoromethane, calculated (gas phase, electronic energies; products apart; closed-shell steps only)

barrier, reaction energy in kcal/mol
CC/C(O[B-](F)(F)F)=[O+]/C>>CCC(=O)OB(F)F.CF  63.9 ± 0.8  28.3 ± 0.7
BN(C)C(F)(F)SC>>BN(C)C(F)=S.CF  85.1 ± 0.6  18.4 ± 0.6
BN(C)C(F)(F)SC>>B/N=C(/F)SC.CF  95.1 ± 0.6  25.6 ± 0.6
CPCC(N)(Cl)CF>>CF.CPCC(=N)Cl  89.4 ± 2.1  21.1 ± 0.6
C/C=C\SCF>>CC=C=S.CF  76.5 ± 2.0  23.6 ± 0.4